Calculated barriers (gas phase, electronic energies; relative to separate molecules; from a machine-learned potential)

C#[N+][O-].O=C(O)CC1CO1
→ O=C(CC1CO1)O/N=C\O: Ea = 171 ± 3 kJ/mol
→ C#N.C=O.O=CCC(=O)O: Ea = 358 ± 9 kJ/mol


C#[N+][O-].CN(C)C1CO1
→ CN(C/C=N\O)C1CO1: Ea = 199 ± 3 kJ/mol
→ CN(C)C1CON=CO1: Ea = 245 ± 3 kJ/mol
→ CN(C)[C@H]1O[C@H]1/C=N\O: Ea = 246 ± 9 kJ/mol


C#[N+][O-].C=CCC1CO1
→ C1=NO[C@H](C[C@H]2CO2)C1: Ea = 53 ± 3 kJ/mol
→ [CH]NOC(C=O)CC=C: Ea = 264 ± 3 kJ/mol